Calculated reactions (gas phase, electronic energies; relative to separate molecules; machine-learned potential, ±0.03 eV)

**C=CC(=C)C#N.NC(=O)Br**

| product | barrier (eV) | kind |
|---|---|---|
| C/C=C(/C#N)CNC(=O)Br | 1.94 | addition |
| C=CC(C)(C#N)OC(=N)Br | 2.03 | addition |
| C/C(C#N)=C\CNC(=O)Br | 2.18 | addition |
| C=C(C#N)C(C)OC(=N)Br | 2.27 | addition |
| C=C(C#N)C(C)NC(=O)Br | 2.73 | addition |
| C/C=C(\C#N)CNC(=O)Br | 2.77 | addition |